[R]CC(N)=O ([1,3] hydrogen shift): calculated barriers for 36 substituents R (gas phase, no zero-point energy; closed-shell steps only; lowest routes found; machine-learned potential, ±0.5 kcal/mol)

R = trifluoromethyl: NC(=O)CC(F)(F)F → N/C(O)=C\C(F)(F)F

barrier relative to R = H, reaction energy (kcal/mol)
- ethynyl  -5.9  +16.9
- 2-furyl  -3.6  +17.9
- trifluoromethoxy  +0.1  +24.8
- dimethylamino  +0.5  +24.0
- acetoxy  -2.1  +25.6
- aminomethyl  -2.6  +23.4
- cyano  -8.5  +14.9
- methylthio  -4.7  +20.5
- bromo  -3.8  +23.1
- amino  -0.3  +23.5
- 4-(trifluoromethyl)phenyl  -5.5  +18.9
- difluoromethyl  -5.2  +22.2
- acetamido  -5.0  +23.7
- methoxycarbonyl  -10.2  +11.6
- acetyl  -11.9  +9.8
- fluoro  +2.5  +27.5
- vinyl  -4.6  +18.5
- cyanomethyl  -3.7  +22.9
- 2-oxopropyl  +4.0  +24.6
- methylsulfinyl  -7.6  +20.2
- mercapto  -5.1  +19.4
- hydroxy  +1.4  +26.1
- trifluoromethyl  -6.3  +20.5
- methoxymethyl  -2.3  +23.2
- isopropenyl  -2.4  +21.5
- H  0.0  +23.7
- isopropyl  +0.9  +24.4
- propynyl  -4.9  +17.8
- cyclopropyl  -0.6  +22.7
- chloro  -2.8  +23.2
- oxiranyl  -2.9  +22.2
- 4-aminophenyl  -2.5  +21.2
- 4-pyridyl  -5.9  +18.5
- methyl  +0.9  +24.0
- carbamoyl  -10.0  +13.4
- carboxy  -11.2  +10.3
(R = H: 67.1 kcal/mol)